Reactions found by calculation (gas phase, electronic energies; products apart; closed-shell steps only; machine-learned potential)

reactant: CO/[C:1](C)=N/[CH2:2][CH2:3]C=[CH2:4]
product: CO[C:1](C)(N=[CH2:2])[CH2:4]C=[CH2:3]
bonds: broken C2–C3; formed C1–C4
reaction energy: 12.7 ± 0.6 kcal/mol
barrier: 39.8 ± 0.6 kcal/mol

reactant: CO/C([CH3:1])=[N:2]/CC[CH:3]=[CH2:4]
product: COC(=[CH2:1])[N:2]1CC[CH2:3][CH2:4]1
bonds: broken C1–H5; formed N2–C4, C3–H5
reaction energy: -0.8 ± 0.6 kcal/mol
barrier: 63.6 ± 0.6 kcal/mol

reactant: C=C[CH2:3][CH2:2]/N=C(/OC)[CH3:1]
product: C=C[CH3:3].COC(N=[CH2:2])=[CH2:1]
bonds: broken C1–H4, C2–C3; formed C3–H4
reaction energy: 32.4 ± 0.6 kcal/mol
barrier: 77.3 ± 2.1 kcal/mol

reactant: C=[CH:4][CH2:3][CH2:2]/N=[C:1](\C)OC
product: C=[C:4]=[CH2:3].CO[CH:1](C)N=[CH2:2]
bonds: broken C2–C3, C4–H5; formed C1–H5
reaction energy: 48.2 ± 0.6 kcal/mol
barrier: 78.0 ± 0.6 kcal/mol

reactant: CO/C(=N/CC[CH:2]=[CH2:3])[CH3:1]
product: COC1=NCC[CH2:2][CH2:3][CH2:1]1
bonds: broken C1–H4; formed C1–C3, C2–H4
reaction energy: -18.7 ± 0.6 kcal/mol
barrier: 97.2 ± 0.7 kcal/mol


reactant: CO/C(C)=N/CS([CH3:1])=[O:2]
product: CO/C(C)=N/C[S+]([CH2-:1])[OH:2]
bonds: broken C1–H3; formed O2–H3
reaction energy: 30.1 ± 0.6 kcal/mol
barrier: 51.4 ± 0.7 kcal/mol

reactant: CO/[C:1](C)=[N:2]/CS([CH3:3])=[O:4]
product: CO[C:1]1(C)[NH:2]C[S+]([CH2-:3])[O:4]1
bonds: broken C3–H5; formed C1–O4, N2–H5
reaction energy: 24.6 ± 0.7 kcal/mol
barrier: 52.7 ± 0.7 kcal/mol

reactant: CO/[C:1](C)=N/[CH2:2][S:3](=O)[CH3:4]
product: CO[CH:1](C)N=[CH2:2].O=[S:3]=[CH2:4]
bonds: broken C2–S3, C4–H5; formed C1–H5
reaction energy: 31.9 ± 0.6 kcal/mol
barrier: 52.8 ± 0.7 kcal/mol

reactant: CO/C(C)=N/[CH2:1]S(C)=[O:2]
product: CO/C(C)=N/[CH-:1][S+](C)[OH:2]
bonds: broken C1–H3; formed O2–H3
reaction energy: 27.4 ± 0.6 kcal/mol
barrier: 56.1 ± 0.7 kcal/mol


reactant: C/C([O:1][CH3:2])=[N:3]\C
product: CC(=[O:1])[N:3](C)[CH3:2]
bonds: broken O1–C2; formed C2–N3
reaction energy: -17.1 ± 0.4 kcal/mol
barrier: 55.1 ± 0.4 kcal/mol

reactant: CO/C(=N/[CH3:2])[CH3:1]
product: COC(N=[CH2:2])=[CH2:1].[H:3][H:4]
bonds: broken C1–H3, C2–H4; formed H3–H4
reaction energy: 44.4 ± 0.4 kcal/mol
barrier: 72.6 ± 0.4 kcal/mol


reactant: CO/C([CH2:1]c1cccs1)=[N:2]\CC(F)F
product: CO/C(=[CH:1]\c1cccs1)[NH:2]CC(F)F
bonds: broken C1–H3; formed N2–H3
reaction energy: 5.2 ± 1.0 kcal/mol
barrier: 59.6 ± 1.0 kcal/mol

reactant: FC(F)[CH2:3]/N=C(/Cc1cccs1)[O:1][CH3:2]
product: FC(F)/[CH:3]=N/C(Cc1cccs1)=[O:1].[CH4:2]
bonds: broken O1–C2, C3–H4; formed C2–H4
reaction energy: 3.0 ± 1.0 kcal/mol
barrier: 69.2 ± 1.0 kcal/mol

reactant: CO/[C:1](C[c:3]1scc[cH:4]1)=N\[CH2:2]C(F)F
product: CO[C@@:1]1(/N=[CH:2]/C(F)F)C[C@@:3]12SC=C[CH2:4]2
bonds: broken C2–H5; formed C1–C3, C4–H5
reaction energy: 37.9 ± 1.0 kcal/mol
barrier: 71.1 ± 1.1 kcal/mol

reactant: CO/C(=N\CC(F)F)[CH2:1][c:2]1cccs1
product: CO/C([N-]CC(F)F)=[CH:1]\[CH:2]1C=CC=[S+]1
bonds: broken C1–H3; formed C2–H3
reaction energy: 65.9 ± 2.2 kcal/mol
barrier: 78.7 ± 2.2 kcal/mol

reactant: CO/C(C[c:1]1[cH:2][cH:3]c[s:4]1)=N\CC(F)F
product: CO/C(C[C:1]#[C:2][CH2:3]C=[S:4])=N\CC(F)F
bonds: broken C1–S4, C2–H5; formed C3–H5
reaction energy: 52.0 ± 1.0 kcal/mol
barrier: 115.3 ± 1.0 kcal/mol


reactant: CO/C(CB(O)O)=N\CC([NH2:1])=[O:2]
product: CO/C(CB(O)O)=N\CC(=[NH:1])[OH:2]
bonds: broken N1–H3; formed O2–H3
reaction energy: 13.3 ± 0.8 kcal/mol
barrier: 49.5 ± 0.8 kcal/mol

reactant: CO/C(CB(O)O)=N\[CH2:1]C(N)=[O:2]
product: CO/C(CB(O)O)=N\[CH:1]=C(/N)[OH:2]
bonds: broken C1–H3; formed O2–H3
reaction energy: 14.9 ± 0.8 kcal/mol
barrier: 62.5 ± 0.8 kcal/mol

reactant: NC(=O)[CH2:3]/N=C(/CB(O)O)[O:1][CH3:2]
product: NC(=O)/[CH:3]=N/C(CB(O)O)=[O:1].[CH4:2]
bonds: broken O1–C2, C3–H4; formed C2–H4
reaction energy: -4.2 ± 0.8 kcal/mol
barrier: 65.9 ± 0.9 kcal/mol

reactant: CO/C(CB(O)O)=N\[CH2:1]C(=O)[NH2:2]
product: CO/C(CB(O)O)=N\[CH:1]=C(\[O-])[NH3+:2]
bonds: broken C1–H3; formed N2–H3
reaction energy: 32.2 ± 0.8 kcal/mol
barrier: 80.4 ± 0.8 kcal/mol

reactant: CO/[C:1](CB(O)O)=N\[CH2:2][C:3](=O)[NH2:4]
product: CO[CH:1](CB(O)O)N=[CH2:2].O=[C:3]=[NH:4]
bonds: broken C2–C3, N4–H5; formed C1–H5
reaction energy: 20.6 ± 0.8 kcal/mol
barrier: 83.0 ± 0.9 kcal/mol

reactant: CO/[C:2](=N\CC(N)=O)[CH2:1]B(O)[OH:3]
product: CO/[CH:2]=N\CC(N)=O.OB1[CH2:1][O:3]1
bonds: broken C1–C2, O3–H4; formed C1–O3, C2–H4
reaction energy: 58.5 ± 0.8 kcal/mol
barrier: 117.5 ± 0.8 kcal/mol


reactant: CC/[N:2]=C(\OC)[CH2:1][CH:3](C)[CH3:4]
product: CC[NH:2]C(OC)=[CH2:1].C[CH:3]=[CH2:4]
bonds: broken C1–C3, C4–H5; formed N2–H5
reaction energy: 28.7 ± 0.7 kcal/mol
barrier: 56.9 ± 0.7 kcal/mol

reactant: CC/[N:2]=C(\OC)[CH2:1]C(C)C
product: CC[NH:2]/C(OC)=[CH:1]\C(C)C
bonds: broken C1–H3; formed N2–H3
reaction energy: 7.5 ± 0.7 kcal/mol
barrier: 64.9 ± 0.7 kcal/mol

reactant: CC(C)C/C(=N/[CH2:3]C)[O:1][CH3:2]
product: CC(C)CC(/N=[CH:3]/C)=[O:1].[CH4:2]
bonds: broken O1–C2, C3–H4; formed C2–H4
reaction energy: -7.2 ± 0.7 kcal/mol
barrier: 65.7 ± 0.7 kcal/mol

reactant: CC/N=[C:1](/CC(C)C)[O:2][CH3:3]
product: CC/N=[CH:1]/CC(C)C.[O:2]=[CH2:3]
bonds: broken C1–O2, C3–H4; formed C1–H4
reaction energy: 17.3 ± 0.7 kcal/mol
barrier: 78.9 ± 0.7 kcal/mol

reactant: CC/[N:3]=[C:1](/CC(C)[CH3:4])[O:2]C
product: CC[N:3]1[C:1]CC(C)[CH2:4]1.C[OH:2]
bonds: broken C1–O2, C4–H5; formed O2–H5, N3–C4
reaction energy: 41.3 ± 0.7 kcal/mol
barrier: 94.2 ± 0.8 kcal/mol


reactant: C/[N:3]=C(\CN)[O:1][CH3:2]
product: C[N:3](C(CN)=[O:1])[CH3:2]
bonds: broken O1–C2; formed C2–N3
reaction energy: -19.3 ± 0.5 kcal/mol
barrier: 55.0 ± 0.5 kcal/mol

reactant: CO/C(=N/[CH3:2])[CH2:1][NH2:3]
product: COC(N=[CH2:2])=[CH2:1].[NH3:3]
bonds: broken C1–N3, C2–H4; formed N3–H4
reaction energy: 19.7 ± 0.5 kcal/mol
barrier: 70.7 ± 0.5 kcal/mol

reactant: CO/[C:1](C[NH2:3])=[N:2]/C
product: CO[C:1]1([NH:2]C)C[NH:3]1
bonds: broken N3–H4; formed C1–N3, N2–H4
reaction energy: 21.4 ± 0.5 kcal/mol
barrier: 76.5 ± 0.5 kcal/mol

reactant: C/N=[C:2](\[CH2:1]N)[O:3]C
product: CN=[C:2]=[CH:1]N.C[OH:3]
bonds: broken C1–H4, C2–O3; formed O3–H4
reaction energy: 38.2 ± 0.5 kcal/mol
barrier: 85.1 ± 0.5 kcal/mol


reactant: CO/C([CH2:1]F)=[N:2]\C
product: CO/C(=[CH:1]\F)[NH:2]C
bonds: broken C1–H3; formed N2–H3
reaction energy: 11.9 ± 0.5 kcal/mol
barrier: 60.9 ± 0.5 kcal/mol

reactant: FC/C(=N/[CH3:3])[O:1][CH3:2]
product: FCC(N=[CH2:3])=[O:1].[CH4:2]
bonds: broken O1–C2, C3–H4; formed C2–H4
reaction energy: 1.6 ± 0.5 kcal/mol
barrier: 69.0 ± 0.5 kcal/mol

reactant: C/[N:1]=C(/CF)[O:2][CH3:3]
product: C[N:1](C(CF)=[O:2])[CH3:3]
bonds: broken O2–C3; formed N1–C3
reaction energy: -20.7 ± 0.5 kcal/mol
barrier: 75.6 ± 0.5 kcal/mol

reactant: C/N=[C:2](/[CH2:1]F)[O:3]C
product: CN=[C:2]=[CH:1]F.C[OH:3]
bonds: broken C1–H4, C2–O3; formed O3–H4
reaction energy: 39.9 ± 0.5 kcal/mol
barrier: 78.2 ± 0.5 kcal/mol

reactant: CO/C(=N\[CH3:2])[CH2:1]F
product: CO/C(N=[CH2:2])=[CH:1]\F.[H:3][H:4]
bonds: broken C1–H3, C2–H4; formed H3–H4
reaction energy: 41.7 ± 0.5 kcal/mol
barrier: 87.7 ± 0.5 kcal/mol


reactant: C#CCC/C(=N/[CH3:3])[O:1][CH3:2]
product: C#CCCC(N=[CH2:3])=[O:1].[CH4:2]
bonds: broken O1–C2, C3–H4; formed C2–H4
reaction energy: 0.5 ± 0.6 kcal/mol
barrier: 69.2 ± 0.7 kcal/mol


reactant: CC/[N:2]=C(\OC)[CH2:1]OC
product: CC[NH:2]/C(OC)=[CH:1]/OC
bonds: broken C1–H3; formed N2–H3
reaction energy: 11.8 ± 0.6 kcal/mol
barrier: 61.8 ± 0.6 kcal/mol

reactant: COC/C(=N/[CH2:3]C)[O:1][CH3:2]
product: COCC(/N=[CH:3]/C)=[O:1].[CH4:2]
bonds: broken O1–C2, C3–H4; formed C2–H4
reaction energy: -3.8 ± 0.6 kcal/mol
barrier: 68.9 ± 0.7 kcal/mol

reactant: CC/N=[C:2](/[CH2:1]OC)[O:3]C
product: CCN=[C:2]=[CH:1]OC.C[OH:3]
bonds: broken C1–H4, C2–O3; formed O3–H4
reaction energy: 36.5 ± 0.6 kcal/mol
barrier: 78.3 ± 0.6 kcal/mol

reactant: CO/C(=N\[CH2:2]C)[CH2:1][O:3]C
product: COC(/N=[CH:2]/C)=[CH2:1].C[OH:3]
bonds: broken C1–O3, C2–H4; formed O3–H4
reaction energy: 13.9 ± 0.6 kcal/mol
barrier: 91.8 ± 0.6 kcal/mol


reactant: CC(C)(C)C/C([O:1][CH3:2])=[N:3]\C
product: CC(C)(C)CC(=[O:1])[N:3](C)[CH3:2]
bonds: broken O1–C2; formed C2–N3
reaction energy: -16.3 ± 0.7 kcal/mol
barrier: 54.7 ± 0.7 kcal/mol


reactant: CO/[C:1](COC(F)(F)F)=[N:2]\CCC([CH3:3])=[O:4]
product: CO[C:1]1(COC(F)(F)F)[NH:2]CCC(=[CH2:3])[O:4]1
bonds: broken C3–H5; formed C1–O4, N2–H5
reaction energy: 6.6 ± 1.1 kcal/mol
barrier: 44.0 ± 1.1 kcal/mol

reactant: CO/[C:1](COC(F)(F)F)=[N:2]\C[CH2:3]C(C)=[O:4]
product: CO[C:1]1(COC(F)(F)F)[NH:2]C[CH:3]=C(C)[O:4]1
bonds: broken C3–H5; formed C1–O4, N2–H5
reaction energy: 0.2 ± 1.1 kcal/mol
barrier: 50.9 ± 1.1 kcal/mol

reactant: CC(=O)C[CH2:3]/N=C(/COC(F)(F)F)[O:1][CH3:2]
product: CC(=O)C/[CH:3]=N\C(COC(F)(F)F)=[O:1].[CH4:2]
bonds: broken O1–C2, C3–H4; formed C2–H4
reaction energy: 0.5 ± 1.1 kcal/mol
barrier: 71.0 ± 1.1 kcal/mol

reactant: CC(=O)CC/N=[C:2](/[CH2:1]OC(F)(F)F)[O:3]C
product: CC(=O)CCN=[C:2]=[CH:1]OC(F)(F)F.C[OH:3]
bonds: broken C1–H4, C2–O3; formed O3–H4
reaction energy: 39.3 ± 1.1 kcal/mol
barrier: 77.7 ± 1.1 kcal/mol